Calculated reactions, lowest barriers found (electronic energies, gas phase; relative to separate molecules; ±0.04 eV)

**CN1CC(Cl)O1.N=C=C=NCCl**
→ CN1C/C(=N\CCl)C(=N)C(Cl)O1: Ea = 2.33 eV, energy change -3.01 eV
→ CN1CC(=N)/C(=N\CCl)C(Cl)O1: Ea = 2.74 eV, energy change -2.92 eV